Computed reactions, easiest found (gas phase, electronic energies)

{"reactant": "C/C=C/C/C(C)=C(/C)O", "reactions_kj_mol": [{"product": "CC(=O)[C@]1(C)CC[C@@H]1C", "reaction_energy": -31, "barrier": 214, "error": 2}, {"product": "C/C=C/CC(C)C(C)=O", "reaction_energy": -43, "barrier": 266, "error": 2, "type": "[1,3] hydrogen shift"}, {"product": "C/C(O)=C1/CCC(C)C1", "reaction_energy": -68, "barrier": 304, "error": 8}]}